Computed reactant, transition state and product (gas phase, electronic energies; from a machine-learned potential, ±0.6 kcal/mol)

CSc1cc(C2CO2)on1 → CSc1cc(CC=O)on1

Reactant (Å):
C 0.058 0.336 -0.790
C 0.403 -0.882 -0.315
O -0.141 -1.098 0.894
N -0.891 0.033 1.253
C -0.762 0.866 0.248
C 1.235 -1.962 -0.866
C 2.632 -1.709 -1.236
O 1.608 -1.788 -2.228
S -1.532 2.423 0.223
C -2.460 2.330 1.762
H 0.321 0.777 -1.734
H 0.943 -2.966 -0.585
H 3.036 -0.718 -1.077
H 3.335 -2.531 -1.238
H -1.788 2.266 2.612
H -3.044 3.245 1.812
H -3.120 1.467 1.748

Transition state (Å), 52 kcal/mol above it:
C 0.115 0.326 -0.649
C 0.545 -0.875 -0.128
O -0.125 -1.125 1.031
N -0.966 -0.055 1.305
C -0.809 0.799 0.309
C 1.539 -1.799 -0.476
C 2.478 -1.580 -1.604
O 1.787 -0.986 -2.612
S -1.683 2.299 0.227
C -2.637 2.180 1.748
H 0.377 0.749 -1.602
H 1.525 -2.747 0.047
H 3.383 -1.044 -1.280
H 2.798 -2.577 -1.955
H -1.975 2.118 2.606
H -3.227 3.092 1.796
H -3.290 1.312 1.721

Product (Å), at -23 kcal/mol:
C 0.170 0.342 -0.712
C 0.680 -0.760 -0.114
O 0.137 -0.926 1.108
N -0.777 0.110 1.343
C -0.745 0.847 0.260
C 1.672 -1.800 -0.484
C 2.244 -1.719 -1.874
O 1.992 -0.868 -2.688
S -1.731 2.266 0.073
C -2.594 2.236 1.652
H 0.405 0.734 -1.682
H 1.229 -2.794 -0.368
H 2.515 -1.780 0.215
H 2.950 -2.532 -2.111
H -1.889 2.333 2.472
H -3.272 3.085 1.639
H -3.153 1.312 1.757

Changing bonds at start, saddle and product (Å; atoms numbered as listed): C6-O8 1.42, 2.30, 2.41; C7-H13 1.08, 1.10, 2.11; C6-H13 2.20, 2.15, 1.09


CC(=C=CF)CO → C=O.CC#CCF (loss of formaldehyde)

Reactant (Å):
C -0.607 1.454 0.865
C -0.032 0.284 0.121
C -0.585 -0.903 0.117
C -1.073 -2.112 0.119
F -1.981 -2.517 -0.797
C 1.222 0.554 -0.672
O 1.807 -0.582 -1.256
H -0.812 2.276 0.177
H -1.528 1.183 1.371
H 0.109 1.817 1.604
H -0.828 -2.888 0.827
H 1.970 0.991 -0.008
H 0.982 1.310 -1.430
H 1.100 -1.169 -1.538

Transition state (Å), 45 kcal/mol above it:
C -0.610 1.676 0.971
C -0.386 0.356 0.353
C -0.783 -0.832 0.267
C -0.504 -2.079 -0.291
F -1.357 -2.513 -1.271
C 1.127 0.389 -0.768
O 1.478 -0.745 -1.248
H -0.710 2.437 0.199
H -1.508 1.672 1.582
H 0.241 1.945 1.597
H -0.246 -2.899 0.372
H 1.758 0.815 0.020
H 0.702 1.125 -1.460
H 0.541 -1.650 -0.821

Product (Å), at 15 kcal/mol:
C -0.968 1.679 1.237
C -0.789 0.339 0.685
C -0.655 -0.770 0.231
C -0.476 -2.107 -0.323
F -1.537 -2.437 -1.153
C 1.798 0.487 -1.217
O 2.166 -0.578 -1.646
H -1.071 2.413 0.441
H -1.862 1.721 1.857
H -0.114 1.956 1.852
H -0.434 -2.848 0.473
H 2.149 0.871 -0.249
H 1.098 1.125 -1.776
H 0.439 -2.154 -0.913

Changing bonds at start, saddle and product (Å; atoms numbered as listed): C2-C6 1.51, 1.88, 3.21; O7-H14 0.96, 1.37, 2.45; C4-H14 2.89, 1.25, 1.09